Computed reactions and their energies (electronic energies, gas phase; products in contact; machine-learned potential, ±0.6 kcal/mol)

COP(=O)(OCC#[CH:2])[O-:1]>>COP1(=O)OC[C-]=[CH:2][O:1]1
formed O1-C2
reaction energy 23.9 kcal/mol

COP(=O)(OCC#[CH:2])[O-:1]>>COP(=O)(OCC#[C-:2])[OH:1]
broken C2-H3; formed O1-H3
reaction energy 27.4 kcal/mol

COP(=O)([O-])[O:2][CH2:1]C#[CH:3]>>COP(=O)([O-])[O:2][CH:3]=C=[CH2:1]
broken C1-O2; formed O2-C3
reaction energy -2.9 kcal/mol

COP(=O)(OC[CH2:2][O:3]C)[O-:1]>>COP1(=O)OC[CH2:2][O:1]1.C[O-:3]
broken C2-O3; formed O1-C2
reaction energy 42.5 kcal/mol

COP(=O)([O:2][CH2:1][CH2:4]OC)[O-:3]>>COP([O-])(=[O:2])[OH:3].CO[CH:4]=[CH2:1]
broken C1-O2, C4-H5; formed O3-H5
reaction energy 2.4 kcal/mol

COP(=O)([O-])O[CH2:1][CH2:2][O:3]C>>COP(=O)([O-])O[CH:1]=[CH2:2].C[OH:3]
broken C1-H4, C2-O3; formed O3-H4
reaction energy 1.9 kcal/mol

COP(=O)([O:2][CH2:1][NH2:4])[O-:3]>>COP([O-])(=[O:2])[OH:3].[CH2:1]=[NH:4]
broken C1-O2, N4-H5; formed O3-H5
reaction energy 10.6 kcal/mol

CO[P:2]([O-])(O[CH2:1]N)=[O:3]>>CO[P:2]1([O-])([OH:3])O[CH:1]1N
broken C1-H4; formed C1-P2, O3-H4
reaction energy 67.5 kcal/mol

CO[P:3](=O)([O-])[O:2][CH2:1]N>>CO[PH:3](=O)[O-].N[CH:1]=[O:2]
broken C1-H4, O2-P3; formed P3-H4
reaction energy 7.5 kcal/mol